N#CC(N)=O with 10 partners: lowest computed barriers found (gas phase, electronic energies; reactants and products apart; closed-shell steps only; from a machine-learned potential, ±0.6 kcal/mol)

barrier and reaction energy in kcal/mol
dimethylamine → CNC.N=C=O.[C-]#[NH+]   22.1   27.6
diazomethane → NC(=O)C1=NN=NC1   8.4   -20.9
hydrogen fluoride → N#CC(N)(O)F   33.0   3.8
hydrogen sulfide → N#CC(N)(O)S   36.8   5.5
2-methoxybutadiene → C=CC1(OC)CN=C=C(N)O1   55.3   46.2
1,3-butadiene → NC(=O)C1=NCC=CC1   22.1   -34.1
formic acid → N#CC(N)(O)OC=O   15.2   5.0
formaldehyde oxide → NC(=O)C1=NCOO1   -7.4   -59.1
hydrazoic acid → NC(=O)c1nnn[nH]1   19.0   -33.1
hydroxylamine → NC(=O)NO.[C-]#[NH+]   33.4   5.7